Calculated reactions (electronic energies, gas phase; relative to separate molecules; closed-shell steps only; from a machine-learned potential)

product, barrier (kcal/mol)

# C[C@]1(CF)CS[C@H](Cl)C1=O
CC(C)(CF)C(=O)C(=S)Cl	76.9 ± 2.1


# CP/C=C(/C)S
C.CC(=S)C=P	52.2 ± 0.4  (loss of methane)
CPCC(C)=S	55.6 ± 0.4  ([1,3] hydrogen shift)
C.CPC=C=S	100.2 ± 0.4  (loss of methane)


# C=C1C=C(S)O1.CC1=CN2CN12
C=C1OC(=S)[C@H]1[C@@]1(C)CN2CN21	18.4 ± 0.9  (addition)
C=C1[C@H]([C@]2(C)C=C(S)O2)N2CN12	33.9 ± 0.9  (addition)


# C[C@](O)(OC#N)[C@H](O)Cl
CC(=O)C(O)Cl.N=C=O	17.9 ± 0.6  (loss of isocyanic acid)
C/C(O)=C(\O)Cl.N=C=O	30.2 ± 0.6  (loss of isocyanic acid)
CC(O)(C=O)OC#N.Cl	44.3 ± 0.6  (loss of hydrogen chloride)


# CC1(OCO)C=COC1
CC1=CCOC1.O=CO	43.5 ± 0.4  (loss of formic acid)
C=O.CC1(O)C=COC1	46.5 ± 0.4  (loss of formaldehyde)
Cc1ccoc1.OCO	52.5 ± 0.4
C[C@]12CO[C@H](C1)OCO2	55.7 ± 0.4
C=C1C=COC1.OCO	57.2 ± 0.4
C[C@]12COC[C@H]1OCO2	69.0 ± 0.4


# C[C@]1(O)CO[C@]12CO2
C[C@]12CO[C@@]1(CO)O2	36.7 ± 0.3
CC1(O)COCC1=O	60.6 ± 0.3
C=C(C)O.O=C1CO1	63.9 ± 0.3  (retro-[2+2] cycloaddition)
C=C1COC12CO2.O	75.7 ± 0.3  (loss of water)


# CC1=CNN(C)C12CO2
Cc1c[nH][n+](C)c1C[O-]	8.9 ± 0.7  (ring opening)
Cc1cnn(C)c1CO	39.9 ± 0.6
COc1c(C)cnn1C	71.2 ± 0.6
C=NC1(/C(C)=C\N)CO1	76.3 ± 0.6


# CCO[C@H]1N[C@H](O)CC1=O
CCOC(N)C(=O)CC=O	41.4 ± 0.7